Ring closure (ring of 6), calculated barrier (gas phase, electronic energies; closed-shell steps only)

(barrier; kJ/mol)
C#C/C(=C\C=C)C1CC1 → C1=CCC=CC=1C1CC1: 161 ± 2
C#C/C=C(\c1cccs1)C1CC1 → C1=CC(C2CC2)=C2SC=CC2C=1: 181 ± 4
C#CC#CC=C=CC → CC=C1C=C=C=C=C1: 283 ± 2
N/C=C/C=C\c1cccs1 → N[C@@H]1C=CC=C2SC=C[C@@H]21: 140 ± 3
N/C=C/C=C\[N+](=O)[O-] → NC1C=CC=[N+]([O-])O1: 86 ± 2
N/C=C/C=C\c1cccs1 → N[C@@H]1C=CC=C2SC=C[C@H]21: 231 ± 9
O=[N+]([O-])/C=C(\c1ccc(Cl)cc1)C1CC1 → [O-][N+]1=CC(C2CC2)=C2C=CC(Cl)=CC2O1: 148 ± 4
C=CC(=C=C(N)Br)NCC → CCNC1=CC[NH2+]C(Br)=[C-]1: 208 ± 3
N/C=C\C=C/[N+](=O)[O-] → NC1C=CC=[N+]([O-])O1: 95 ± 2
CS(=O)(=O)/C=C/C=C\N → CS1(=O)=CC=CC(N)O1: 258 ± 3
C#C/C=C\C=C\N → NC1C=C=CC=C1: 162 ± 2
N/C=C\C=C/c1ccc(C(F)(F)F)cc1 → N[C@@H]1C=CC=C2C=CC(C(F)(F)F)=C[C@H]21: 195 ± 4